Lowest calculated barriers found (gas phase, no zero-point energy; reactants and products apart; closed-shell steps only)

product, barrier, reaction energy (kcal/mol)

C=C=C1SC1=S.C=C=NCC
C=C1C/C(=N/CC)SC1=C=S	14.9 ± 0.8	-72.1 ± 0.8
C=C=[N+](CC)C(=C)C([S-])=C=S	15.5 ± 0.8	-2.8 ± 0.8
C=C1SC(=S)C#CCN1CC	16.4 ± 0.8	-29.4 ± 0.8
C=C([N-]CC)C(=C)C(=S)C#[S+]	18.4 ± 0.8	-18.9 ± 2.2
C#CC1(C(=C)NCC)SC1=S	34.3 ± 0.8	-35.2 ± 0.8

---

CO/C(C)=N/Cc1cccs1
C=O.C[C]NCc1cccs1	88.2 ± 0.8	+62.2 ± 0.8

---

CCC(F)(S)OC#CC#N
CCC(F)=S.N#CC=C=O	22.4 ± 0.7	-18.5 ± 0.7
C/C=C(/F)S.N#CC=C=O	32.3 ± 0.7	-7.7 ± 0.7
CCC(=S)OC#CC#N.F	47.1 ± 0.7	+7.8 ± 0.7
CCC1(F)O/C(=C/C#N)S1	52.7 ± 2.1	-33.9 ± 0.7

---

C/N=C(\CP(C)C)OC
C=C(NC)OC.C=PC	51.3 ± 0.6	+42.6 ± 0.6
C=NC(=C)OC.CPC	68.3 ± 0.6	+36.8 ± 0.6

---

N#CC1(F)N=C=CCN1O
C=CC#N.N#C/C(F)=N\O	14.2 ± 0.7	-29.3 ± 0.7
C#C/N=C(\F)C#N.C=NO	25.3 ± 0.7	+7.4 ± 0.7
N#CC1(F)[NH+]=C=CCN1[O-]	42.2 ± 0.7	+14.5 ± 2.1
N=C=C(F)N=C=CCN=O	52.8 ± 0.7	+18.2 ± 0.7
N#CC1(F)N=C=CC=N1.O	60.8 ± 0.7	-26.6 ± 0.7

---

C=NN1C(=O)C(F)=C(F)C1Cl
C#N.OC1=NC(Cl)C(F)=C1F	49.1 ± 0.8	-2.6 ± 0.8
C=N/N=C(\Cl)C(F)C(F)=C=O	63.3 ± 0.8	+32.5 ± 0.8
O=C=C(F)[C@@]1(F)CN=N[C@H]1Cl	78.5 ± 0.8	+22.4 ± 0.8
N=COC1=NC(Cl)C(F)=C1F	83.5 ± 2.1	-6.2 ± 0.8

---

C[C@@H]1CO[C@H](N)C1(C)C
CC(CO)C(C)(C)C=N	59.2 ± 0.6	+12.7 ± 0.6
CC(CN)C(C)(C)C=O	74.4 ± 0.6	+6.4 ± 0.6
C=C(C)C(C)(C)C(N)O	88.6 ± 0.6	+9.6 ± 0.6
CC(C)C(C)COC=N	97.6 ± 0.6	+8.8 ± 0.6

---

CO/C(C)=N/CC(C)(C)C
C=O.C[C]NCC(C)(C)C	86.6 ± 0.7	+58.2 ± 0.7
CCC(C)(C)/N=C(\C)OC	115.9 ± 0.7	+3.4 ± 0.7